Easiest reactions found, calculated (electronic energies, gas phase; products apart; closed-shell steps only; ±0.6 kcal/mol)

From N#C[C@H]1CO[C@@H]1O

| product | barrier (kcal/mol) | reaction energy (kcal/mol) | kind |
|---|---|---|---|
| N#CC(C=O)CO | 42 | -11 |  |
| C=CC#N.O=CO | 46 | -10 | retro-[2+2] cycloaddition |

From CC[C@]1([C@H](C)N)CO[SiH2]C1

| product | barrier (kcal/mol) | reaction energy (kcal/mol) | kind |
|---|---|---|---|
| C=CC1(CC)CO[SiH2]C1.N | 71 | 16 | loss of ammonia |
| CC=N.CCC1CO[SiH2]C1 | 98 | 17 |  |